Computed reactions, easiest found (gas phase, no zero-point energy; relative to separate molecules; products apart, ions in contact; closed-shell steps only; machine-learned potential)

Reactions of C=C(CN)CS.CNC1CC1=O
  C=C(CN)CSC(=O)CCNC   barrier 35.0 ± 0.9 kcal/mol; ΔE = -57.0 ± 0.8 kcal/mol
Reactions of CC1C=C1[C]ON
  C[C@H]1C2=C1[C@@H]2ON   barrier 50.6 ± 0.5 kcal/mol; ΔE = 0.1 ± 0.5 kcal/mol
Reactions of NCC=[NH2+]
  N=CC[NH3+]   barrier 7.0 ± 0.3 kcal/mol; ΔE = 2.3 ± 0.3 kcal/mol  ([1,4] hydrogen shift)
  [NH3+]C1CN1   barrier 48.2 ± 0.3 kcal/mol; ΔE = 24.2 ± 0.3 kcal/mol
  N=CC=[NH2+].[H][H]   barrier 66.3 ± 0.3 kcal/mol; ΔE = 41.6 ± 0.3 kcal/mol  (loss of hydrogen)
  N/C=C/[NH3+]   barrier 76.1 ± 0.3 kcal/mol; ΔE = 7.7 ± 0.3 kcal/mol  ([1,3] hydrogen shift)
Reactions of FCSN1CC=CC1Cl
  Cl.FCSn1cccc1   barrier 18.7 ± 0.6 kcal/mol; ΔE = -2.2 ± 0.6 kcal/mol  (loss of hydrogen chloride)
  C=CC(Cl)/C=N/SCF   barrier 53.7 ± 0.6 kcal/mol; ΔE = 11.6 ± 0.6 kcal/mol
  ClC1C=CCN1.FC=S   barrier 62.1 ± 0.6 kcal/mol; ΔE = 10.3 ± 0.6 kcal/mol